Ring opening, calculated barrier and reaction energy (gas phase, no zero-point energy; from a machine-learned potential, ±0.6 kcal/mol)

(barrier, reaction energy; kcal/mol)
- CC1=C(S)N(O)N1C → C/N=C(C)/C(S)=N/O: 12.3, -43.3
- CC12SC=C1S2 → CC1=C(C=S)S1: 15.2, -23.1
- CC1=CC(S)O1 → CC(=O)/C=C/S: 17.4, -26.7
- C=CC1=C(NC)N1O → C=C/C([C]NC)=N\O: 18.2, -16.1
- C=CC1=CNO1 → C=CC(=O)C=N: 18.8, -58.0
- C=C1OC=C1/N=C/C → C=C=C(C=O)/N=C/C: 28.3, -12.0
- CC1C=C(C(=O)O)C1=S → C/C=C\C(=C=S)C(=O)O: 29.1, -5.2
- FC1=CC2(CO2)C1 → C=C(F)/C=C1\CO1: 34.3, -3.7
- C=C(Br)C1(C)C=NC1 → C=N/C=C(\C)C(=C)Br: 35.2, -7.6
- C=C(Br)C1(C)C=NC1 → C=N/C=C(/C)C(=C)Br: 36.2, -6.0